Computed reactions and their energies (electronic energies, gas phase; products apart; closed-shell steps only; ±0.03 eV)

reaction, reaction energy (eV)
CC#Cc1ncccc1[Si](C)(C)C>>CC1=C=C2N=CC1C=C2[Si](C)(C)C  3.28
C=C(C)c1cccnc1CCO>>CC(C)=c1cccn/c1=C\CO  1.04
C=C(C)c1cccnc1CCO>>C=C(C)C1=CC=CN2[C@H](CO)[C@@H]12  1.82
C=C(C)c1ncccc1C=O>>CC1=c2ncccc2=COC1  0.68
C=C(C)c1ncccc1C=O>>C=C1CC(O)c2cccnc21  -0.30
CC(=O)Oc1cccnc1O>>CC(=O)Oc1ccc[nH]c1=O  -0.04
CC(=O)Oc1cccnc1O>>C=C(O)Oc1cccnc1O  1.10
CC(=O)Oc1cccnc1O>>CC=O.O=C1C=CC=NC1=O  2.43
CSc1cccnc1C(C)C>>C.CC(C)=C1N=CC=CC1=S  1.41
CSc1cccnc1C(C)C>>CS[C@]12C=CCN=C1[C@@H](C)C2  1.52
Nc1ccc(-c2ccccn2)cc1>>N=C1C=CC(c2ccccn2)=CC1  1.23
Cc1ncccc1B(O)O>>C[C@H]1N=CC=C[C@]12OB2O  2.71
Cc1ncccc1B(O)O>>OB(O)[C@]12C=CC=N[C@H]1C2  1.53
Cc1ncccc1B(O)O>>CC1=C=CC=CN1B(O)O  1.87
CS(=O)(=O)Oc1ncccc1N>>CS1(=O)(O)Nc2cccnc2O1  1.70
CS(=O)(=O)Oc1ncccc1N>>C=S(=O)(O)Oc1ncccc1N  1.82
CS(=O)(=O)Oc1ncccc1N>>NC12C=CCN=C1OS(=O)(=O)C2  1.07
CCc1cccnc1>>C1=CC2(C=NC1)CC2  1.66
CCc1cccnc1>>C/C=C1/C=CCN=C1  1.16
COOc1ncccc1-c1ccccc1>>C=O.O=C1N=CC=CC1c1ccccc1  -1.07
CC(=O)Cc1cccnc1>>C=C(O)Cc1cccnc1  0.49
CC(=O)Cc1cccnc1>>C[C@H]1C=C2C=CC=N[C@H]2O1  1.41
CC(=O)Cc1cccnc1>>C=C1C=CC=NC1.C=C=O  2.51
CC(=O)Cc1cccnc1>>C=C=O.Cc1cccnc1  1.18
CC(=O)Cc1cccnc1>>O=C1CC2=CCC=NC2C1  0.72
CCc1cccnc1CF>>FCC1=NCC=CC12CC2  1.69
CCc1cccnc1CF>>C/C=C1\C=CCN=C1CF  1.15
CCc1cccnc1CF>>C.C=c1cccn/c1=C\F  2.01
CCc1cccnc1CF>>C=C1N=CC(F)C=C1CC  1.14